Loss of formaldehyde, calculated reaction energy and barrier (gas phase, no zero-point energy; products apart; closed-shell steps only; from a machine-learned potential)

(reaction energy, barrier; eV)
N/C=N/N(CO)CSN>>C=O.N/C=N/NCSN  0.88 ± 0.03  1.85 ± 0.03
C=CSCC(=C)CCO>>C=CSCC(=C)C.C=O  0.73 ± 0.03  1.96 ± 0.03
C=C(/C=C/N)COC>>C=C(C)/C=C/N.C=O  0.35 ± 0.02  2.21 ± 0.03
COC(C=C=S)N=O>>C=O.O=N/C=C/C=S  0.22 ± 0.09  2.29 ± 0.03
CC(C=S)(CO)CCl>>C=O.CC(C=S)CCl  0.92 ± 0.02  4.04 ± 0.03
CCC(CC)(CO)CO>>C=O.CCC(CC)CO  0.90 ± 0.02  4.07 ± 0.02